Calculated barriers (gas phase, no zero-point energy; ±0.7 kcal/mol)

**COC(=O)[C@@H](C)[C@@H]1C=C1C**

| product | barrier (kcal/mol) | kind |
|---|---|---|
| C/C=C(/OC)OC1(C)C=C1 | 53.8 | [3,3] sigmatropic shift |
| C/C=C(\OC)OC1(C)C=C1 | 56.3 | [3,3] sigmatropic shift |
| C=C1[C@H]2[C@@H]1[C@](O)(OC)[C@H]2C | 57.8 |  |


**OCC1(O)N[SiH2]CC1(Cl)Cl**

| product | barrier (kcal/mol) | kind |
|---|---|---|
| N[SiH2]CC(Cl)(Cl)C(=O)CO | 38.8 |  |
| N=C(CO)C(Cl)(Cl)C[SiH2]O | 54.3 |  |
| O.OCC1=N[SiH2]CC1(Cl)Cl | 57.9 | loss of water |
| N[SiH2]CC(Cl)(Cl)/C(O)=C/O | 78.4 |  |